Calculated reactions, lowest barriers found (electronic energies, gas phase; products apart)

reaction, barrier, reaction energy (kcal/mol)
NCCC1(N)CS1>>NC/C=C(/N)CS,37 ± 1,2 ± 1
NCCC1(N)CS1>>NCCC(N)C=S,40 ± 1,5 ± 1
NCCC1(N)CS1>>NCC/C(N)=C\S,41 ± 1,-1 ± 1
NCCC1(N)CS1>>N=C(CS)CCN,53 ± 1,-2 ± 1
NCCC1(N)CS1>>NC/C=C(\N)CS,77 ± 1,0 ± 1
CC(=O)/C(S)=C(/N)P>>C/C(O)=C(\S)C(N)=P,18 ± 1,9 ± 1
CC(=O)/C(S)=C(/N)P>>CC(=O)C([S-])C(=[NH2+])P,38 ± 1,21 ± 1
CC(=O)/C(S)=C(/N)P>>CC1=C(S)C(N)PO1,54 ± 1,-6 ± 1
CC(=O)/C(S)=C(/N)P>>C/C(O)=C(/S)C(=N)P,78 ± 1,13 ± 1
ClC#CSC1CCOO1>>O=CCCOC(Cl)=C=S,38 ± 2,-60 ± 1
ClC#CSC1CCOO1>>C1=COOC1.S=C=CCl,40 ± 1,10 ± 1